Easiest reactions found, calculated (gas phase, no zero-point energy; products apart; closed-shell steps only; from a machine-learned potential, ±0.6 kcal/mol)

From C[C@@H]1N=C([C@@H](C)O)ON1

| product | barrier (kcal/mol) | reaction energy (kcal/mol) |
|---|---|---|
| C/C(N)=N/C(=O)C(C)O | 47.3 | -50.0 |
| CC=O.[C-]#[N+]C(C)NO | 62.5 | 40.1 |
| C[C@H]1[N-]OC([C@@H](C)O)=[NH+]1 | 69.5 | 39.6 |